Computed reactions, easiest found (electronic energies, gas phase; reactants and products apart; closed-shell steps only)

Start: ON1C2=C1N=C=C(F)OC2

| product | barrier (kJ/mol) | reaction energy (kJ/mol) | kind |
|---|---|---|---|
| C=C1C(=[N+]=C=C([O-])F)N1O | 35 ± 3 | -177 ± 3 | ring opening |
| O/N=C1\C#[N+][C-]=C(F)OC1 | 93 ± 9 | -159 ± 3 | ring opening |
| OC12COC(F)=C=NC1=N2 | 120 ± 3 | -266 ± 3 | [1,3] shift of a group |
| OC12N=C=C(F)OCC1=N2 | 122 ± 3 | -288 ± 3 | [1,3] shift of a group |

Start: CCC(=O)/N=C1/[C@@H]2C=C[C@H]1C2

| product | barrier (kJ/mol) | reaction energy (kJ/mol) | kind |
|---|---|---|---|
| CCC(=O)/N=C1/C=C[C@H]2C[C@@H]12 | 116 ± 3 | -97 ± 3 | [1,3] shift of a group |
| CCC1=N[C@]23[C@@H]4[C@H](O1)[C@H]2C[C@@H]43 | 159 ± 3 | 140 ± 3 |  |
| CC/C(O)=N/[C@]12[C@@H]3[C@H]1C=C[C@@H]32 | 188 ± 3 | 71 ± 3 |  |
| C=C.O=C=N[C@H]1[C@@H]2C=C[C@H]1C2 | 222 ± 3 | 76 ± 3 | loss of ethylene |

Start: CC1(C)CS1.F[SiH2]C1CC1

| product | barrier (kJ/mol) | reaction energy (kJ/mol) | kind |
|---|---|---|---|
| CC(C)CS[SiH](F)C1CC1 | 231 ± 4 | -180 ± 3 |  |
| CC(C)(C)S[SiH](F)C1CC1 | 259 ± 9 | -187 ± 3 |  |

Start: CN1CC1(C)C1(CBr)CC1

| product | barrier (kJ/mol) | reaction energy (kJ/mol) | kind |
|---|---|---|---|
| C=[N+](C)[C-](C)C1(CBr)CC1 | 195 ± 3 | 91 ± 3 | ring opening |
| C/N=C\C(C)C1(CBr)CC1 | 272 ± 3 | -37 ± 3 |  |
| C[NH+]1[CH-]C1(C)C1(CBr)CC1 | 289 ± 3 | 208 ± 3 | [1,2] hydrogen shift |
| C=NC(C)(C)C1(CBr)CC1 | 301 ± 9 | -44 ± 3 |  |
| BrCC1CC1.C=C1CN1C | 500 ± 3 | 154 ± 3 |  |